[3,3] sigmatropic shift, calculated barrier (gas phase, electronic energies; closed-shell steps only; from a machine-learned potential)

barrier in kcal/mol
C=C1CSC(N=C=O)N1 → N=C1CSC=NC(=O)C1: 39.1 ± 0.7
C=C1C=NC(=O)C(Cl)C1 → C=C1C=N/C(=C\Cl)OC1: 71.0 ± 0.6
C=C=C=NSC(C)=O → C=C(C#N)OC(C)=S: 26.8 ± 0.6
CC1=CC2=NC[C@@H]1[C@@H]2C(O)=S → CC1=CCN2/C(=C\C(O)=S)C12: 35.5 ± 2.1
C#COC(C)(C=S)OCN → C/C(=C\SC=C=O)OCN: 9.3 ± 0.7
C/C=C(\N)SC(C=O)=C(C)C → CC(C)=C=COC(C)C(N)=S: 47.6 ± 0.8
O=C(F)SN1C=C1 → FC(=S)OC1C=N1: 9.8 ± 0.5
NC1=COC(N=O)C1 → NC1(C=O)CC=NO1: 27.3 ± 0.6
C=C(O)C(Cl)N(C)C#N → CN=C=NC/C(O)=C/Cl: 41.5 ± 0.7
COC#CC(N)CC=O → C=COC(=C=CN)OC: 39.8 ± 0.7
C/C=C1/ON1C(C)=S → CC1=NC(=O)C(C)S1: 9.2 ± 2.1
CC1(OC#CF)CC=C1P → CC1=C(P)C(C(F)=C=O)C1: 19.3 ± 0.7